[1,6] hydrogen shift, calculated barrier and reaction energy (electronic energies, gas phase; closed-shell steps only)

barrier, reaction energy in kcal/mol
C/N=C(/Cl)[BH2-][C@H](C#[NH+])[C@@H]1CO1 → C/[NH+]=C(/Cl)[BH2-][C@H](C#N)[C@@H]1CO1: 6.3 ± 0.8, -36.2 ± 0.8
N=C(N)N(S)C(=N)OPC=S → N=C(O/P=C/[S-])[N+](S)=C(N)N: 27.1 ± 0.8, 9.9 ± 0.8
C=C(N)C(=O)/C(Cl)=C\CF → CC(=[NH2+])/C([O-])=C(Cl)\C=C\F: 53.0 ± 2.1, 14.8 ± 0.7
CN(C)C=C=CC[N+](=O)[O-] → C[N+](C)=C=C=CCN([O-])O: 56.4 ± 0.7, 44.0 ± 2.1
CNC(C)=C=C(Br)C#N → C[N-]C(C)=C=C(Br)C#[NH+]: 56.9 ± 0.7, 52.5 ± 0.6
O=C1OB(O)CC/C1=N\O → O=C1OB([O-])CC/C1=[NH+]\O: 77.7 ± 0.8, 55.1 ± 0.7